Lowest calculated barriers found (gas phase, no zero-point energy; products apart, ions in contact)

reaction, barrier, reaction energy (kcal/mol)
NC(=O)CC(=O)[O-]>>N=C([O-])CC(=O)O,19.5 ± 0.5,6.9 ± 0.5
NC(=O)CC(=O)[O-]>>N=C(O)CC(=O)[O-],46.7 ± 0.5,7.8 ± 0.5
NC(=O)CC(=O)[O-]>>N/C([O-])=C\C(=O)O,48.2 ± 0.5,10.6 ± 0.5
NC(=O)CC(=O)[O-]>>NC(=O)/C=C(\[O-])O,48.2 ± 0.5,10.6 ± 0.5
NC(=O)CC(=O)[O-]>>NC(=O)/C=C(/[O-])O,49.6 ± 0.5,9.9 ± 0.5
NC(=O)CC(=O)[O-]>>C=C([O-])OC(N)=O,57.5 ± 0.5,25.4 ± 0.5
NC(=O)CC(=O)[O-]>>C=C([O-])O.N=C=O,57.7 ± 0.5,40.2 ± 0.5
NC(=O)CC(=O)[O-]>>N/C(O)=C\C(=O)[O-],68.0 ± 0.5,26.7 ± 0.5
CN[C@H](C)[C@@](C)(O)C(C)=C=S>>CC#CS.CNC(C)C(C)=O,39.1 ± 0.8,23.2 ± 0.8
CN[C@H](C)[C@@](C)(O)C(C)=C=S>>C=C(O)C(C)NC.CC#CS,53.5 ± 0.8,33.7 ± 0.8
CN[C@H](C)[C@@](C)(O)C(C)=C=S>>CN[C@H](C)[C@@]1(C)OC(=S)[C@H]1C,72.9 ± 0.8,-12.0 ± 0.8
CCCC1(Br)CNO1>>Br.CCCC1=CNO1,29.4 ± 0.6,24.3 ± 0.6
CCCC1(Br)CNO1>>Br.CC/C=C1/CNO1,32.3 ± 0.6,23.1 ± 0.6
CCCC1(Br)CNO1>>C=N.CCCC(=O)Br,39.9 ± 2.1,-34.7 ± 0.6